Addition, calculated (gas phase, no zero-point energy; relative to separate molecules; closed-shell steps only)

reaction energy in kJ/mol
Cc1ccc(/C=C\C#N)cc1.F → Cc1ccc(CC(F)C#N)cc1: -20 ± 4
N#C/C=C\C#N.[SiH4] → N#C/C=C\C=N\[SiH3]: -109 ± 2
CC(=O)O.N#C/C=C/c1ccc(C#N)cc1 → N#Cc1ccc(C(C=C=N)CC(=O)O)cc1: 24 ± 5
N#C/C=C\O.NO → N=C(/C=C\O)NO: -39 ± 2
CC(=O)N/C=C/C#N.CO → CC(=O)NC(CO)CC#N: -102 ± 3
N#C/C=C\C#N.[N-]=[N+]=N → N#CCC(C#N)N=[N+]=[N-]: -58 ± 3
Cc1ccc(/C=C\C#N)cc1.F → CC1=C[C@@H](F)[C@H](/C=C\C#N)C=C1: 104 ± 4
BC.C=C/C=C/C#N → C=CC(BC)C=C=N: -17 ± 2
Br.N#C/C=C/CO → N#CCC(Br)CO: -90 ± 2
C=CC(=C)C.CO/C=C/C#N → C/C=C(/C)CCO/C=C/C#N: -97 ± 3